Calculated reaction energies (electronic energies, gas phase; relative to separate molecules; from a machine-learned potential, ±4 kJ/mol)

reaction, reaction energy (kJ/mol)
N#Cc1ccc(-c2ccc[nH]2)cc1.O=[O+][O-] >> N#Cc1ccc(C2=C[C@H]3OOO[C@H]3N2)cc1  -165
N#Cc1ccc(-c2ccc[nH]2)cc1.O=[O+][O-] >> N#CC1=C[C@H]2OOO[C@@]2(c2ccc[nH]2)C=C1  -81
N#Cc1ccc(-c2ccc[nH]2)cc1.O=[O+][O-] >> N#CC1=CC=C(c2ccc[nH]2)[C@H]2OOO[C@@H]12  -101
O=[O+][O-].c1ccc(Cc2ccc[nH]2)cc1 >> C1=C[C@H]2OOO[C@@]2(Cc2ccccc2)N1  -171
O=[O+][O-].c1ccc(Cc2ccc[nH]2)cc1 >> OOOC1(Cc2ccccc2)C=CC=N1  -131
O=[O+][O-].c1cc[nH]c1 >> C1=C[C@H]2OOO[C@H]2N1  -164
O=[O+][O-].c1cc[nH]c1 >> OOOC1C=CC=N1  -122